Calculated barriers for different R in [R]CCl with cyanide (substitution at carbon) (electronic energies, gas phase; relative to the pair in contact; products in contact; lowest routes found; machine-learned potential)

R = cyclopropyl: ClCC1CC1.[C-]#N → N#CCC1CC1.[Cl-]

R,barrier / kJ/mol,reaction energy / kJ/mol
cyclopropyl,62 ± 2,-151 ± 2
ethyl,57 ± 2,-158 ± 2
phenyl,55 ± 3,-159 ± 3
cyano,46 ± 2,-150 ± 2
mercapto,40 ± 2,-187 ± 1
4-fluorophenyl,54 ± 3,-161 ± 3
H,40 ± 1,-162 ± 1
bromo,71 ± 1,-154 ± 1
isopropenyl,50 ± 2,-157 ± 2
2-oxopropyl,58 ± 2,-163 ± 2
amino,60 ± 2,-129 ± 1